Isomers, calculated energies in kcal/mol (gas phase, electronic energies; best shapes found; machine-learned potential, ±0.7 kcal/mol)

C=NC(=O)C(=N)CC < C=NC(=O)/C(N)=C\C < C=C/C(N)=C(\O)N=C
0.0, 0.9, 11.2

CP[C@]12CC[C@](F)(C1)OC2 < CP1[C@H]2[C@H](F)CC[C@]21CO < CPC1(CO)C=C(F)CC1 < CC/C(F)=C\C(CO)=P/C < CC/C(F)=C\C(CO)=P\C
0.0, 4.0, 10.8, 24.4, 24.5